Loss of methane, calculated (gas phase, no zero-point energy; products apart, ions in contact; closed-shell steps only; from a machine-learned potential)

(barrier, reaction energy; kcal/mol)
- CC1=C(F)C(C)(C)CC1 → C.CC1=CCC(C)=C1F: 78.0 ± 0.6, +16.7 ± 0.6
- CC(C)=C(C)C(C)(N)O → C.CC(C)=C(C)C(N)=O: 74.4 ± 0.6, -9.5 ± 0.6
- CC(C)[C@]1(C)CCC[C@H](C)O1 → C.CC(C)=C1CCCC(C)O1: 113.3 ± 2.0, +17.9 ± 0.4
- CCNCC1(O)CN1C → C.C=NCC1(O)CN1C: 88.9 ± 2.1, +18.1 ± 0.6
- CSC(C)(O)C[SiH3] → C.CSC(=O)C[SiH3]: 87.1 ± 0.5, -0.1 ± 0.5
- CCC(C)(C)/C([SiH3])=C\O → C.CC/C(C)=C(/[SiH3])C=O: 59.9 ± 0.6, +8.5 ± 0.6
- CC(=N)[C@]1(C)CC[C@]1(C)O → C.C[C@@]1(C#N)CC[C@]1(C)O: 101.2 ± 0.7, +5.7 ± 0.7
- C[C@H]1CCC[C@@H](C)N1 → C.CC1CCCC=N1: 106.8 ± 0.6, +17.1 ± 0.6
- CC(=N)C(C)OC(C)C → C.CC(C)OC(C)C#N: 103.0 ± 0.7, +7.0 ± 0.6
- CC(=[OH+])CC(C)(O)C(C)(C)O → C.CC(=O)C(C)(O)CC(C)=[OH+]: 92.9 ± 0.7, +13.7 ± 0.4
- CBCNC(C)=O → C.CBCN=C=O: 85.9 ± 0.5, +15.5 ± 0.5
- C/C(O)=C(\F)CO → C.O=C=C(F)CO: 95.1 ± 0.5, +29.6 ± 0.5